Computed reactions, easiest found (gas phase, no zero-point energy; reactants and products apart; closed-shell steps only)

product, reaction energy, barrier (kcal/mol)

From N#C/C([O-])=C\CF
C=CC([O-])(F)C#N	+6.1 ± 0.5	24.9 ± 0.5  ([1,3] shift of a group)

---

From C=CO[C@H](CC)[C@H](C)C=C
C=CC(C)/C=C/C.CC=O	+6.6 ± 0.4	47.9 ± 0.4  (loss of acetaldehyde)

---

From CC(C)C(C(=O)O)C(C)(C)O
CC(C)=CC(C)C.O.O=C=O	+8.7 ± 0.5	49.1 ± 0.4
CC(C)C1C(=O)OC1(C)C.O	+15.7 ± 0.4	55.6 ± 0.4  (loss of water)
CC(C)=C(C(=O)O)C(C)C.O	+17.3 ± 0.5	75.0 ± 0.4  (loss of water)
CC(C)=O.CC(C)CC(=O)O	+8.3 ± 0.4	89.6 ± 0.4  (loss of acetone)
C.CC(=O)C(C(=O)O)C(C)C	+9.0 ± 0.4	89.8 ± 0.5  (loss of methane)
CC(C)[C@H]1O[C@@]1(O)C(C)(C)O	+34.8 ± 0.4	97.9 ± 2.0

---

From C=C(F)C(=S)C(CO)NSC
C=C(F)/C(S)=C/NSC.C=O	+15.5 ± 0.8	28.8 ± 0.8  (loss of formaldehyde)
CSNC(C=[OH+])/C([S-])=C(\C)F	+46.6 ± 0.8	56.8 ± 2.1  ([1,5] hydrogen shift)
CSN[C@H]1CO[C@@](C)(F)C1=S	-17.1 ± 0.8	60.2 ± 0.8
C=C(F)[C@H]1SOC[C@H]1NSC	+7.9 ± 0.8	75.7 ± 0.8

---

From CC(C)C(C)(C)C(C)S
C=CC(C)(C)C(C)C.S	+19.1 ± 0.6	66.8 ± 0.7  (loss of hydrogen sulfide)
CC(C)C(C)C.CC=S	+19.6 ± 0.6	74.4 ± 0.6
C.CC(C)C(C)(C)C=S	+15.8 ± 0.6	86.4 ± 2.1  (loss of methane)
C=CC.CC(C)C(C)S	+21.2 ± 0.6	107.4 ± 0.7  (loss of propene)
C=C(C)C(C)S.CCC	+18.7 ± 0.6	110.7 ± 0.6

---

From C=NC(C#CN)(CC)CC
C#N.CCC(=C=CN)CC	-0.5 ± 0.7	41.3 ± 0.7  (loss of hydrogen cyanide)
C=C.C=NC(=C=CN)CC	+23.8 ± 0.7	57.4 ± 0.7  (loss of ethylene)
C=C.CC/C(C#CN)=N\C	+24.8 ± 0.7	58.0 ± 0.7  (loss of ethylene)
C=NC(C=C=N)(CC)CC	-10.0 ± 0.7	80.9 ± 0.7

---

From C=C1CCP1.NOC1C=CC1
NO[C@H]1CC[C@@H]1CC1=PCC1	-36.4 ± 0.8	23.8 ± 0.8  (addition)
NO[C@@H]1C[C@@H](CC2=PCC2)C1	-35.1 ± 0.8	23.9 ± 0.9  (addition)
NO[C@H]1CC[C@@H]1CC1=CCP1	-33.6 ± 0.8	31.5 ± 0.9  (addition)
NO[C@H]1C=C[C@@H]1C[C@H]1CCP1	-25.4 ± 0.8	33.4 ± 0.8  (addition)
C[C@]1([C@H]2C=C(ON)C2)CCP1	-33.3 ± 0.8	35.0 ± 0.8  (addition)
C[C@]1([C@@H]2C=C(ON)C2)CCP1	-32.5 ± 0.8	35.8 ± 0.8  (addition)
C[C@]1(NO[C@H]2C=CC2)CCP1	-25.5 ± 0.8	53.6 ± 0.8  (addition)

---

From FCC1CP[SiH2]1
C=CCP[SiH2]F	-38.9 ± 0.4	27.0 ± 0.5
C=C1CP[SiH2]1.F	+12.6 ± 0.4	61.7 ± 0.4  (loss of hydrogen fluoride)
FC1C[SiH2]PC1	-18.4 ± 0.4	65.2 ± 0.4
FCCCP=[SiH2]	+13.6 ± 0.4	77.2 ± 0.5